Computed reactions and their energies (gas phase, no zero-point energy; reactants and products apart; machine-learned potential, ±0.5 kcal/mol)

CNC.O=C/C=C/CCO
- CN(C)C(O)/C=C/CCO: reaction energy -10.8 kcal/mol

* * *

CC#C/C=C/C=O.CNC
- CC#CC(CC=O)N(C)C: reaction energy -14.5 kcal/mol

* * *

CC(C)(C)/C=C/C=O.CNC
- CN(C)C(O)/C=C/C(C)(C)C: reaction energy -10.8 kcal/mol
- C=CC(C)(C)C.CN(C)C=O: reaction energy -12.6 kcal/mol

* * *

CNC.NC/C=C\C=O
- CN(C)C(C=O)CCN: reaction energy -19.3 kcal/mol

* * *

C=CC=O.CNC
- CN(C)C/C=C\O: reaction energy -16.7 kcal/mol
- C=CC(O)N(C)C: reaction energy -12.2 kcal/mol
- CN(C)[C@H]1C[C@H]1O: reaction energy -3.0 kcal/mol
- CC(C=O)N(C)C: reaction energy -18.9 kcal/mol
- CNCC/C=C\O: reaction energy -14.8 kcal/mol
- C=CC(NC)OC: reaction energy -6.8 kcal/mol
- CNCCCC=O: reaction energy -24.4 kcal/mol

* * *

CNC.O=C/C=C/C(=O)O
- CN(C)C(O)(O)/C=C/C=O: reaction energy -0.9 kcal/mol